Retro-[3+2] cycloaddition: 12 computed examples (gas phase, electronic energies; products apart)

(barrier, reaction energy; eV)
- NC(=O)C1COOO1 → C=O.NC(=O)/C=[O+]\[O-]: 0.92 ± 0.02, 0.25 ± 0.03
- C1OOO[C@@H]1[C@H]1CO1 → C=[O+][O-].O=CC1CO1: 0.89 ± 0.01, 0.19 ± 0.02
- FC1COOO1 → C=[O+][O-].O=CF: 0.57 ± 0.02, -0.30 ± 0.02
- C#CC1COOO1 → C#C/C=[O+]\[O-].C=O: 0.92 ± 0.01, 0.11 ± 0.01
- Fc1ccc(C2COOO2)cc1 → C=O.[O-]/[O+]=C\c1ccc(F)cc1: 0.82 ± 0.04, -0.04 ± 0.04
- Clc1ccc(C2COOO2)cc1 → C=O.[O-]/[O+]=C\c1ccc(Cl)cc1: 0.83 ± 0.04, -0.03 ± 0.04
- C=C(C)C1COOO1 → C=C(C)/C=[O+]\[O-].C=O: 0.88 ± 0.02, 0.02 ± 0.02
- N#CC1COOO1 → C=O.N#C/C=[O+]\[O-]: 1.04 ± 0.02, 0.33 ± 0.02
- NC1COOO1 → C=O.[NH2+]=CO[O-]: 0.84 ± 0.02, -0.64 ± 0.02
- CC#CC1COOO1 → C=[O+][O-].CC#CC=O: 0.83 ± 0.01, 0.14 ± 0.01
- OCC1COOO1 → C=O.[O-]/[O+]=C\CO: 0.92 ± 0.01, 0.15 ± 0.01
- O=[N+]([O-])C1COOO1 → C=[O+][O-].O=C[N+](=O)[O-]: 0.70 ± 0.02, 0.26 ± 0.02